Reactions found by calculation (gas phase, no zero-point energy; products apart; ±0.8 kcal/mol)

CC(N)(/C=[C:2](/[NH:1]C)[F:3])/C=C/O → CC(N)(C=[C:2]=[N:1]C)/C=C/O.[FH:3] (loss of hydrogen fluoride): broken N1–H4, C2–F3; formed F3–H4; barrier 45 kcal/mol, ΔE = 16 kcal/mol

CC(N)(/C=C/O)/[CH:2]=C(\F)[NH:1]C → CC(N)(/C=C/O)[CH2:2]/C(F)=[N:1]/C ([1,3] hydrogen shift): broken N1–H3; formed C2–H3; barrier 58 kcal/mol, ΔE = -14 kcal/mol

* * *

C[C@@H]1C[Si@H]1[C@](C)([NH2:1])[SH:2] → C[C@@H]1C[Si@H]1[C@](C)([NH3+:1])[S-:2] ([1,3] hydrogen shift): broken S2–H3; formed N1–H3; barrier 29 kcal/mol, ΔE = 18 kcal/mol